Computed reactions, easiest found (gas phase, electronic energies; relative to separate molecules; products apart, ions in contact; closed-shell steps only; machine-learned potential)

**C#CC/C=C/N(C)C.O**
→ C#CCCC(O)N(C)C: reaction energy -57 ± 3 kJ/mol, activation energy 158 ± 3 kJ/mol  (addition)
→ C=C(O)C/C=C/N(C)C: reaction energy -126 ± 3 kJ/mol, activation energy 223 ± 3 kJ/mol  (addition)
→ CN(C)/C=C/C/C=C/O: reaction energy -110 ± 3 kJ/mol, activation energy 240 ± 3 kJ/mol  (addition)
→ C#CCC(O)CN(C)C: reaction energy -48 ± 3 kJ/mol, activation energy 278 ± 3 kJ/mol  (addition)

* * *

**C#[N+][O-].CN(C)/C=C/Cl**
→ CN(C)[C@H]1ON=C[C@@H]1Cl: reaction energy -194 ± 3 kJ/mol, activation energy 42 ± 3 kJ/mol  ([3+2] cycloaddition)
→ C[N+](C)=CC(Cl)/C=N\[O-]: reaction energy -19 ± 3 kJ/mol, activation energy 46 ± 3 kJ/mol  (addition)
→ C[N+](C)(/C=N\[O-])/C=C/Cl: reaction energy 52 ± 3 kJ/mol, activation energy 75 ± 3 kJ/mol  (addition)
→ CN(C)C(C#[N+][O-])CCl: reaction energy -99 ± 3 kJ/mol, activation energy 76 ± 3 kJ/mol  (addition)
→ C#N.CN(C)[C@H]1O[C@@H]1Cl: reaction energy -158 ± 3 kJ/mol, activation energy 198 ± 3 kJ/mol

* * *

**C=C(C)C=C=O.C=CO**
→ CC1=CC(=O)CC(O)C1: reaction energy -210 ± 2 kJ/mol, activation energy 91 ± 2 kJ/mol  ([4+2] cycloaddition)
→ CC1=CC(=O)C(O)CC1: reaction energy -218 ± 2 kJ/mol, activation energy 114 ± 2 kJ/mol  ([4+2] cycloaddition)
→ C=COC(=O)C=C(C)C: reaction energy -137 ± 2 kJ/mol, activation energy 116 ± 2 kJ/mol  (addition)
→ CC(C)(C=C=O)CC=O: reaction energy -118 ± 2 kJ/mol, activation energy 124 ± 2 kJ/mol  (addition)
→ C=C(C)CC(=O)CC=O: reaction energy -132 ± 2 kJ/mol, activation energy 127 ± 2 kJ/mol  (addition)
→ C=C(C=C=O)CC(C)O: reaction energy -91 ± 2 kJ/mol, activation energy 157 ± 2 kJ/mol  (addition)

* * *

**CCN1NCCC(C)([SiH3])C1=O**
→ CC/N=C(\O)C(C)([SiH3])CC=N: reaction energy 11 ± 3 kJ/mol, activation energy 301 ± 3 kJ/mol
→ C/C=N/C(=O)C(C)([SiH3])CCN: reaction energy -19 ± 3 kJ/mol, activation energy 340 ± 3 kJ/mol
→ C=CNN(CC)C(=O)C(C)[SiH3]: reaction energy 60 ± 3 kJ/mol, activation energy 362 ± 10 kJ/mol

* * *

**CN(C)/C=C/OC(F)(F)F.CS**
→ CSC(COC(F)(F)F)N(C)C: reaction energy -87 ± 4 kJ/mol, activation energy 113 ± 4 kJ/mol  (addition)

* * *

**CC(=O)N/C=C/N(C)C.P**
→ CC(=O)NC(P)CN(C)C: reaction energy -86 ± 3 kJ/mol, activation energy 198 ± 9 kJ/mol  (addition)
→ CC(=O)P.CN(C)/C=C/N: reaction energy 69 ± 3 kJ/mol, activation energy 240 ± 3 kJ/mol
→ CC(N/C=C/N(C)C)OP: reaction energy 0 ± 3 kJ/mol, activation energy 272 ± 3 kJ/mol  (addition)

* * *

**C=C(Br)C(N)F.CNc1noon(C)p1C**
→ C/N=c1\n(C[C@H](Br)[C@@H](N)F)oon(C)p1C: reaction energy -59 ± 5 kJ/mol, activation energy 160 ± 5 kJ/mol  (addition)

* * *

**C#[N+][O-].CP(C)C=C=O**
→ CP(C)/C=C1/OC=NO1: reaction energy -139 ± 3 kJ/mol, activation energy 107 ± 3 kJ/mol  ([3+2] cycloaddition)
→ C#N.CP(C)(=O)C=C=O: reaction energy -351 ± 3 kJ/mol, activation energy 162 ± 3 kJ/mol  (substitution at oxygen)
→ CP(C)C=C=O.[C-]#[N+]O: reaction energy 61 ± 3 kJ/mol, activation energy 247 ± 3 kJ/mol  (hydrogen shift, carried by another molecule)
→ [CH]N(C=C=O)OP(C)C: reaction energy 81 ± 3 kJ/mol, activation energy 268 ± 3 kJ/mol

* * *

**C=[O+][O-].CN(C)C=C=O**
→ CN(C)/C=C1\OCOO1: reaction energy -240 ± 3 kJ/mol, activation energy -22 ± 3 kJ/mol  ([3+2] cycloaddition)
→ CN(C)C#COCOO: reaction energy -87 ± 3 kJ/mol, activation energy 57 ± 3 kJ/mol  (addition)

* * *

**N=N[C@H]1C[C@H]1F.O=C=C(F)NCl**
→ N=C(F)C(=O)/[NH+]=N/[C@H]1C[C@H]1F.[Cl-]: reaction energy -75 ± 9 kJ/mol, activation energy 20 ± 4 kJ/mol

* * *

**CC(C)C=C=O.CS**
→ CSC(=O)CC(C)C: reaction energy -154 ± 2 kJ/mol, activation energy 128 ± 2 kJ/mol  (addition)
→ CS/C(O)=C\C(C)C: reaction energy -66 ± 2 kJ/mol, activation energy 134 ± 2 kJ/mol  (addition)
→ CS/C(O)=C/C(C)C: reaction energy -70 ± 2 kJ/mol, activation energy 134 ± 2 kJ/mol  (addition)
→ CSCC(C)C.[C-]#[O+]: reaction energy -92 ± 2 kJ/mol, activation energy 183 ± 9 kJ/mol
→ CC(C)C(C=O)CS: reaction energy -89 ± 2 kJ/mol, activation energy 245 ± 9 kJ/mol  (addition)
→ CC(C)CC(=O)CS: reaction energy -121 ± 2 kJ/mol, activation energy 274 ± 2 kJ/mol  (addition)
→ CC(C)/C=C(/O)CS: reaction energy -74 ± 2 kJ/mol, activation energy 349 ± 2 kJ/mol  (addition)

* * *

**C/C=C/N(C)C.C=C/C=C/OC**
→ CO[C@H]1C=CC[C@H](N(C)C)[C@H]1C: reaction energy -138 ± 4 kJ/mol, activation energy 113 ± 4 kJ/mol  ([4+2] cycloaddition)